Computed reactions, easiest found (electronic energies, gas phase; products apart)

# CN/C=C(/C)C(C)=O

| product | reaction energy (kcal/mol) | barrier (kcal/mol) |
|---|---|---|
| C/N=C/C(C)=C(/C)O | 5.0 ± 0.6 | 8.0 ± 0.6 |
| C/N=C/C(C)C(C)=O | 6.3 ± 0.6 | 64.5 ± 0.6 |
| C.C/N=C/C(C)=C=O | 27.6 ± 0.6 | 71.2 ± 0.6 |
| CO/C(C)=C(/C)C=N | 23.4 ± 0.6 | 80.5 ± 0.6 |

# C/C=N/C1=COCCC1

| product | reaction energy (kcal/mol) | barrier (kcal/mol) |
|---|---|---|
| C[C@H]1N=C2CCCO[C@@H]21 | 11.1 ± 0.6 | 39.5 ± 0.7 |
| C=C.C=C(C=O)/N=C/C | 28.7 ± 0.6 | 53.5 ± 0.6 |
| C=C/N=C1/CCCOC1 | 7.1 ± 0.6 | 66.3 ± 0.6 |
| C=CCC(C=O)/N=C/C | 8.7 ± 0.6 | 69.0 ± 0.6 |
| C=CCOC=C=NCC | 41.5 ± 0.6 | 83.9 ± 0.6 |
| CC/N=C1/CC[C@H]2O[C@@H]12 | 9.8 ± 0.6 | 96.9 ± 0.7 |
| CC/N=C1\CC[C@H]2O[C@@H]12 | 8.7 ± 0.6 | 100.1 ± 0.6 |

# CC(P)CBr

| product | reaction energy (kcal/mol) | barrier (kcal/mol) |
|---|---|---|
| CC(Br)CP | -1.0 ± 0.3 | 51.7 ± 0.4 |
| Br.CC1CP1 | 17.2 ± 0.4 | 54.7 ± 0.4 |
| Br.C=C(C)P | 19.9 ± 0.4 | 57.8 ± 0.4 |
| C=CC.PBr | 11.6 ± 0.3 | 65.4 ± 0.4 |
| C=CCBr.P | 27.0 ± 0.3 | 71.1 ± 2.0 |
| CCC(P)Br | 1.3 ± 0.3 | 71.4 ± 0.4 |
| C.P=CCBr | 21.4 ± 0.4 | 89.6 ± 2.0 |
| CBr.CC=P | 24.0 ± 0.4 | 91.5 ± 0.3 |

# CC1=C(O)C12C=CC2

| product | reaction energy (kcal/mol) | barrier (kcal/mol) |
|---|---|---|
| C=C/C=C1C(C)=C/1O | -11.7 ± 0.3 | 29.9 ± 0.4 |
| C=C/C=C1C(C)=C\1O | -11.8 ± 0.3 | 32.5 ± 0.3 |
| C=C=C(O)C1=CCC1 | -18.9 ± 0.3 | 41.6 ± 0.3 |
| C=CCC1=C(C)C1=O | -29.5 ± 0.3 | 48.5 ± 0.3 |
| CC(=C=O)C1C=CC1 | -35.3 ± 0.3 | 59.2 ± 0.5 |